Calculated reactions, lowest barriers found (gas phase, electronic energies; products apart; closed-shell steps only; from a machine-learned potential)

reactant: CC[C@@](C)(OC)[C@@](F)(Cl)CN
product: C=C(CC)C(F)(Cl)CN.CO
barrier: 2.96 ± 0.03 eV
reaction energy: 0.76 ± 0.03 eV

reactant: CC[C@@](C)(OC)[C@@](F)(Cl)CN
product: C/C=C(\C)C(F)(Cl)CN.CO
barrier: 2.97 ± 0.03 eV
reaction energy: 0.60 ± 0.03 eV

reactant: CC[C@@](C)(OC)[C@@](F)(Cl)CN
product: CCC(C)(OC)/C(Cl)=C\N.F
barrier: 3.01 ± 0.03 eV
reaction energy: 0.37 ± 0.03 eV

reactant: CC[C@@](C)(OC)[C@@](F)(Cl)CN
product: C=N.CC[C@@](C)(OC)[C@@H](F)Cl
barrier: 4.76 ± 0.04 eV
reaction energy: 1.06 ± 0.03 eV

reactant: C[C@@H]1[C@@H]2[C@H](C)[C@@]21N
product: C/C=C\C(C)[C]N
barrier: 1.21 ± 0.02 eV
reaction energy: 0.09 ± 0.02 eV

reactant: C[C@@H]1[C@@H]2[C@H](C)[C@@]21N
product: CC[C@@H]1C(=N)[C@@H]1C
barrier: 3.68 ± 0.02 eV
reaction energy: -0.66 ± 0.02 eV

reactant: CBC(C)(C)CO
product: CB(C)C(C)CO
barrier: 1.85 ± 0.02 eV
reaction energy: -0.48 ± 0.02 eV

reactant: CBC(C)(C)CO
product: B=C.CC(C)CO
barrier: 2.72 ± 0.02 eV
reaction energy: 2.03 ± 0.02 eV

reactant: CBC(C)(C)CO
product: C.C=C(BC)CO
barrier: 3.51 ± 0.09 eV
reaction energy: 0.73 ± 0.02 eV

reactant: CBC(C)(C)CO
product: C=O.CBC(C)C
barrier: 3.86 ± 0.02 eV
reaction energy: 0.87 ± 0.02 eV

reactant: O=CC1(O)CCO1
product: O=CC(=O)CCO
barrier: 1.80 ± 0.01 eV
reaction energy: -0.51 ± 0.01 eV

reactant: O=CC1(O)CCO1
product: C=C(O)C=O.C=O
barrier: 2.37 ± 0.09 eV
reaction energy: 0.43 ± 0.01 eV

reactant: O=CC1(O)CCO1
product: O.O=CC1=CCO1
barrier: 3.21 ± 0.01 eV
reaction energy: 1.15 ± 0.01 eV

reactant: O=C(COC(F)(F)F)C(O)C(F)F
product: F.O=C(COC(F)(F)F)/C(O)=C/F
barrier: 3.05 ± 0.04 eV
reaction energy: 0.68 ± 0.04 eV

reactant: O=C(COC(F)(F)F)C(O)C(F)F
product: O=C(CF)C(O)C(F)F.O=C(F)F
barrier: 3.64 ± 0.04 eV
reaction energy: 0.57 ± 0.04 eV

reactant: COCC(=O)C(O)S(C)=O
product: C=S=O.COC/C(O)=C/O
barrier: 1.74 ± 0.03 eV
reaction energy: 1.07 ± 0.03 eV

reactant: COCC(=O)C(O)S(C)=O
product: [CH2-][S+]1OC(O)(COC)C1O
barrier: 2.16 ± 0.03 eV
reaction energy: 1.10 ± 0.03 eV

reactant: COCC(=O)C(O)S(C)=O
product: [CH2-][S+](O)C(O)C(=O)COC
barrier: 2.27 ± 0.03 eV
reaction energy: 1.31 ± 0.03 eV

reactant: COCC(=O)C(O)S(C)=O
product: COC/C([O-])=C(/O)[S+](C)O
barrier: 2.29 ± 0.03 eV
reaction energy: 0.81 ± 0.03 eV